Isomers, calculated energies in kcal/mol (gas phase, electronic energies; best shapes found; machine-learned potential, ±0.6 kcal/mol)

CC[SiH](O)C(S)=C=S  0.0
CC[Si@@H](O)[C@@H]1SC1=S  1.2
CC[SiH](O)C(=S)C=S  2.8
CC[Si](=[OH+])CC(=S)[S-]  16.6